Computed reactions, easiest found (gas phase, electronic energies; products apart; from a machine-learned potential)

# C=C=C(Cl)SC#N

| product | barrier (kcal/mol) | reaction energy (kcal/mol) |
|---|---|---|
| S=C=NCC#CCl | 30.3 ± 0.5 | +0.7 ± 0.5 |
| C=C(C#N)C(=S)Cl | 43.4 ± 2.1 | -26.0 ± 0.5 |
| C#CC(=S)Cl.C#N | 61.0 ± 0.5 | +18.0 ± 0.5 |
| C=C=C(Cl)C1=NS1 | 64.3 ± 2.1 | +27.6 ± 0.5 |
| C=C=C=S.N#CCl | 68.8 ± 2.1 | +24.2 ± 0.5 |